Isomers, calculated energies in kJ/mol (gas phase, electronic energies; best shapes found; from a machine-learned potential, ±3 kJ/mol)

isomer,energy
C[C@@]12C[SiH2]O[C@@H]1C=CS2,0
C=C1[C@@H]2CCS[C@H]1[SiH2]O2,25
C=C1[C@@H]2C[C@H](S)[C@H]1[SiH2]O2,60
CC1=C[SiH2]OC1CC=S,67
CC(=C/[SiH2]O)/C=C/C=S,69
CC1=C[SiH2]OC1/C=C/S,73
C=CSC1[SiH2]OC=C1C,90